[1,6] hydrogen shift: 12 computed examples (gas phase, electronic energies; closed-shell steps only)

barrier in kcal/mol
CC(=O)/N=C(/C)NS | C/C(O)=N/C(C)=[NH+]\[S-] | 11.0 ± 0.6
C/C(CN)=C(\F)SN=C=CF | C/C(=C\N)C(F)=S=N/C=C/F | 23.1 ± 0.8
C=CN(C)CB(O)O | C/C=[N+](/C)CB([O-])O | 27.3 ± 0.6
CN(/C=C/O)CB(O)O | C/[N+](=C/CO)CB([O-])O | 27.4 ± 0.6
CN(/C=C/Br)CC(=O)O | C/[N+](=C/CBr)CC(=O)[O-] | 28.3 ± 0.6
C=CN(C)CC(C)=O | C=C([O-])C/[N+](C)=C\C | 43.9 ± 0.7
COC/C=C/N(C)CC(C)=O | C=C([O-])C/[N+](C)=C\CCOC | 44.2 ± 0.8
CC(=O)CN(C)/C=C/CCO | C=C([O-])C/[N+](C)=C\CCCO | 45.0 ± 0.8
C=C=N/C(BC)=C(\C)O | C=[BH-]/C([N+]#CC)=C(/C)O | 46.8 ± 0.6
CCC1=NN=C=CC1 | CCC1=CC[C]N=N1 | 52.7 ± 2.1
C#CN(C)C1=CCC1C | C=[C-]/[N+](C)=C1\C=CC1C | 65.5 ± 0.6
C=N/C(C=C=O)=C\C | C=C/C(=C\[C]O)N=C | 71.0 ± 0.6